Isomers by computed energy, eV (electronic energies, gas phase; best shapes found; from a machine-learned potential, ±0.02 eV)

CC1=C(O)C=NC1C < C=C1C(O)=CNC1C < CC1=C([O-])C=[NH+]C1C < C=CC(=C)C(O)C=N < CC1C/C1=C(\O)C=N
0.00, 0.47, 0.88, 1.03, 1.33

---

CN(C=O)CSB(O)O < O=CN(CS)CB(O)O < OB1CN(CS)C(O)O1 < O=C[NH+](C[S-])CB(O)O
0.00, 0.71, 1.30, 2.53

---

CC[C@H]1S[C@@]1(C)F < C/C=C/C(C)(F)S < C/C(F)=C\C(C)S
0.00, 0.11, 0.17

---

COCCN(C=O)CS(C)(=O)=O < C=S(=O)(O)CN(C=O)CCOC < C=S1(=O)CN(CCOC)C(O)O1
0.00, 1.97, 2.54

---

COCN(C=O)CC(=O)OC < COC(=O)CNCOCC=O < COCN(C=O)/C=C(\O)OC
0.00, 0.72, 1.03

---

CC(N)/C=N\C=N < CC(=N)/C=N\CN < CC1C=NCNN1 < C=NNC(C)C=N
0.00, 0.10, 0.59, 0.87